Isomers, calculated energies in eV (electronic energies, gas phase; best shapes found; from a machine-learned potential)

CS(=O)CC(=O)O/N=C/c1ccc(F)cc1  0.00
[CH2-][S+]1CC(=O)ONC(c2ccc(F)cc2)O1  1.38 ± 0.05
[CH2-][S+]1CC(O)(O/N=C/c2ccc(F)cc2)O1  1.45 ± 0.05

---

C=NN1COCC1(N)P  0.00
C=NNCOCC(N)=P  0.14 ± 0.03
C=NNCOCC(=N)P  0.33 ± 0.03
C/N=N\COCC(=N)P  0.81 ± 0.03

---

FCCc1ccco1  0.00
FC/C=C1/C=CCO1  0.62 ± 0.02
FC/C=C1\C=CCO1  0.64 ± 0.02
O=CCC=C=CCF  1.51 ± 0.03
F[C@H]1C[C@]12C=CCO2  1.54 ± 0.02
O/C=C\C=C=CCF  1.62 ± 0.03

---

C[C@H]1C[C@@H](C#N)C[C@H]1F  0.00
C=C(C)C(F)CCC#N  0.65 ± 0.03
C=C(C)C(F)CC=C=N  1.84 ± 0.03